[1,4] shift of a group: 5 computed examples (gas phase, no zero-point energy; closed-shell steps only)

(barrier, reaction energy; kcal/mol)
- CC/C(=N/S)OC → CC/C([O-])=N/[SH+]C: 53.8 ± 0.5, 3.6 ± 0.5
- CC(C)OC(N)=C=S → C/C=[O+]/C(N)=C(\C)[S-]: 60.8 ± 0.6, 17.0 ± 2.1
- O=C=CPC1=CCO1 → O=C1C=[PH]=C=CCO1: 41.3 ± 0.6, 20.3 ± 0.6
- OC[Cl+]CB(O)O → OC[OH+]B(O)CCl: 7.2 ± 0.5, -5.1 ± 0.5
- CC(C)(C)CNC(Cl)=C=O → C=[NH+]/C(Cl)=C(/[O-])C(C)(C)C: 68.7 ± 0.8, 7.6 ± 0.7